Calculated reactions (electronic energies, gas phase; products apart; closed-shell steps only)

C=CSC1=C(NPC)[CH:1](C)[O:2]1>>C=CSC(/C(NPC)=[CH:1]/C)=[O:2]
broken C1-O2
activation energy 23.1 ± 0.8 kcal/mol; ΔE = -33.1 ± 0.8 kcal/mol

CP[NH:4]C1=[C:3](S[CH:2]=[CH2:1])OC1C>>CP/[N:4]=C1\[C@@H](C)O[C@@:3]12S[C@H:2]2[CH3:1]
broken N4-H5; formed C1-H5, C2-C3
activation energy 33.9 ± 0.8 kcal/mol; ΔE = -13.8 ± 0.8 kcal/mol

CPN[C:4]1=C([S:3][CH:2]=[CH2:1])OC1C>>CPN[C@@H:4]1C(=[S:3])O[C@@H]1C.[CH:1]#[CH:2]
broken C1-H5, C2-S3; formed C4-H5
activation energy 55.1 ± 0.8 kcal/mol; ΔE = 19.9 ± 0.8 kcal/mol

C1CC1/[N:3]=[CH:2]/C[SH:1]>>C1CC1[NH:3][CH:2]1C[S:1]1
broken S1-H4; formed S1-C2, N3-H4
activation energy 29.0 ± 0.5 kcal/mol; ΔE = 2.6 ± 0.5 kcal/mol

C([SH:1])/[CH:2]=N/[CH:3]1C[CH2:4]1>>C1[S:1][CH:2]1/N=[CH:3]/C[CH3:4]
broken S1-H5, C3-C4; formed S1-C2, C4-H5
activation energy 55.3 ± 0.5 kcal/mol; ΔE = -9.6 ± 0.5 kcal/mol

S[CH2:1]/C=[N:2]/C1CC1>>S/[CH:1]=C/[NH:2]C1CC1
broken C1-H3; formed N2-H3
activation energy 66.0 ± 0.5 kcal/mol; ΔE = 3.3 ± 0.5 kcal/mol

SC/C=N/[CH:1]1[CH2:2][CH2:3]1>>SC/C=N/[CH2:1][CH:3]=[CH2:2]
broken C1-C2, C3-H4; formed C1-H4
activation energy 66.1 ± 2.1 kcal/mol; ΔE = -3.5 ± 0.5 kcal/mol

C[CH:1]1C=[C:2]1P>>C/[CH:1]=C\[C:2]#[PH2]
broken C1-C2
activation energy 32.8 ± 0.4 kcal/mol; ΔE = 25.4 ± 0.4 kcal/mol

C[CH:1]1C=[C:2]1[PH2:3]>>C/[CH:1]=C/[CH:2]=[PH:3]
broken C1-C2, P3-H4; formed C2-H4
activation energy 45.1 ± 0.3 kcal/mol; ΔE = -34.5 ± 0.3 kcal/mol

C[CH:1]1C([PH2:3])=[CH:2]1>>C[CH:1]1C(=[CH2:2])[PH:3]1
broken C1-C2, P3-H4; formed C1-P3, C2-H4
activation energy 65.7 ± 2.0 kcal/mol; ΔE = -22.8 ± 0.4 kcal/mol

C1=C([PH2:3])[CH:2]1[CH3:1]>>C1=[CH:2]C1=[PH:3].[CH4:1]
broken C1-C2, P3-H4; formed C1-H4
activation energy 78.7 ± 0.3 kcal/mol; ΔE = 19.0 ± 0.3 kcal/mol

COC(C)/C(C#[CH:1])=N/N=[CH2:2]>>COC(C)C1=C=[CH:1][CH2:2]N=N1
formed C1-C2
activation energy 33.9 ± 0.8 kcal/mol; ΔE = 33.2 ± 2.2 kcal/mol

C=N/N=[C:2](\C#[CH:1])[CH:3](OC)[CH3:4]>>C=NN=[C:2]=C=[CH2:1].CO[CH:3]=[CH2:4]
broken C2-C3, C4-H5; formed C1-H5
activation energy 66.8 ± 0.8 kcal/mol; ΔE = 35.7 ± 0.7 kcal/mol

C/C(=[CH:1]\C)[C@@H:2]1[O:3][C@H:4]1C>>C/C([CH2:1]C)=[CH:2]/[C:4](C)=[O:3]
broken C2-O3, C4-H5; formed C1-H5
activation energy 53.8 ± 0.3 kcal/mol; ΔE = -26.0 ± 0.3 kcal/mol

C/C=C(\C)[C@@H:1]1[O:2][C@H:3]1[CH3:4]>>C/C=C(\C)[CH:1]([CH:3]=[O:2])[CH3:4]
broken C1-O2, C3-C4; formed C1-C4
activation energy 55.2 ± 2.0 kcal/mol; ΔE = -17.6 ± 0.3 kcal/mol

C/C=C(\C)[C@@H:1]1[O:2][C@H:3]1C>>C/C=C(\C)[C:1](=[O:2])[CH2:3]C
broken C1-H4, O2-C3; formed C3-H4
activation energy 64.3 ± 2.1 kcal/mol; ΔE = -26.3 ± 0.3 kcal/mol

C(CC(=[CH2:3])[NH2:4])C[CH:2]=[CH2:1]>>C1CC(=[NH:4])[CH2:3][CH2:1][CH2:2]C1
broken N4-H5; formed C1-C3, C2-H5
activation energy 45.4 ± 0.6 kcal/mol; ΔE = -20.9 ± 0.6 kcal/mol

C=C(N)[CH2:4][CH2:3][CH2:2]C=[CH2:1]>>C([CH3:1])=[CH2:2].C=C(N)[CH:4]=[CH2:3]
broken C2-C3, C4-H5; formed C1-H5
activation energy 60.5 ± 0.6 kcal/mol; ΔE = 20.1 ± 0.6 kcal/mol

C=CCCCC(=[CH2:1])[NH2:2]>>C=CCCCC(=[CH-:1])[NH3+:2]
broken C1-H3; formed N2-H3
activation energy 75.2 ± 0.6 kcal/mol; ΔE = 70.5 ± 0.6 kcal/mol

C=CCC[CH2:1]C(=C)[NH2:2]>>C=CCC/[CH:1]=C(/[CH2-])[NH3+:2]
broken C1-H3; formed N2-H3
activation energy 79.3 ± 0.6 kcal/mol; ΔE = 65.4 ± 0.6 kcal/mol

C[BH2-:2]/[O+]=C(\C=[CH2:1])C[SiH3]>>C[BH:2]O/C(=C\[CH3:1])C[SiH3]
broken B2-H3; formed C1-H3
activation energy 15.1 ± 0.6 kcal/mol; ΔE = -40.3 ± 0.6 kcal/mol

CC[O:1][C@:2](N)([C@@H](OC)SC)[CH3:3]>>CC[OH:1].COC(SC)[C:2](N)=[CH2:3]
broken O1-C2, C3-H4; formed O1-H4
activation energy 59.7 ± 0.8 kcal/mol; ΔE = 16.8 ± 0.8 kcal/mol

CO[C@@H](SC)[C@@](C)(N)[O:3][CH2:2][CH3:1]>>CO[C@@H](SC)[C@@](C)(N)[OH:3].[CH2:1]=[CH2:2]
broken C1-H4, C2-O3; formed O3-H4
activation energy 71.5 ± 0.8 kcal/mol; ΔE = 14.2 ± 0.8 kcal/mol

CCO[C@:1]([C@@H](OC)SC)([CH3:2])[NH2:3]>>CCO[C:1](C(OC)SC)=[CH2:2].[NH3:3]
broken C1-N3, C2-H4; formed N3-H4
activation energy 75.2 ± 0.8 kcal/mol; ΔE = 20.5 ± 0.8 kcal/mol

CCO[C@:1]([C@@H](OC)SC)([CH3:2])[NH2:3]>>CCO[C:1](C(OC)SC)=[NH:3].[CH4:2]
broken C1-C2, N3-H4; formed C2-H4
activation energy 92.5 ± 2.1 kcal/mol; ΔE = 7.8 ± 0.8 kcal/mol

CO[C@@H](S[CH3:3])[C@@](C)(N)[O:2][CH2:1]C>>CO[C@@H](S[CH2:3][CH2:1]C)[C@@](C)(N)[OH:2]
broken C1-O2, C3-H4; formed C1-C3, O2-H4
activation energy 102.2 ± 2.1 kcal/mol; ΔE = -8.4 ± 0.8 kcal/mol